Calculated relative energies of isomers, kJ/mol (electronic energies, gas phase; best shapes found; machine-learned potential, ±3 kJ/mol)

C=C(C)C(C)(NC=O)SS < C=C1COCNC1(C)SS < C[C@]1(SS)N2COC[C@]21C < C=NC(C)(SS)C(=C)CO < C=C(COCN)C(=C)SS
0, 66, 106, 122, 132

---

C/N=C(\C)C(=O)C(P)CN < C/N=C(\C)[C@@]1(O)P[C@@H]1CN < C/N=C(C)/C([O-])=C/P[NH2+]C < C=[N+]1[C-](C)[C@@]1(O)[C@H](P)CN
0, 39, 79, 268